Computed reactions, easiest found (gas phase, electronic energies; reactants and products apart; from a machine-learned potential)

product, barrier, reaction energy (kcal/mol)

Reactions of CC[C@@H](Cl)N1C[C@H]1O
[CH2-]/[N+](=C\O)C(Cl)CC	50.4 ± 0.6	28.2 ± 0.6
CC/C(Cl)=N\C(C)O	68.0 ± 2.1	-18.0 ± 0.6


Reactions of C=CN(C)C.C[Si](C)(Cl)CC(N)=O
CC(OC(=N)C[Si](C)(C)Cl)N(C)C	24.4 ± 0.9	-1.6 ± 0.9


Reactions of C[Si](C)(Cl)CCN.O=[O+][O-]
C[Si](C)(Cl)CC(N)OOO	14.3 ± 2.1	-54.3 ± 0.7


Reactions of C[Si](C)(Cl)CCl.F
C[Si](C)(F)CCl.Cl	28.3 ± 0.5	-8.4 ± 0.5
C.C[Si](F)(Cl)CCl	37.9 ± 0.5	-34.2 ± 0.5
CCl.C[Si](C)(F)Cl	46.7 ± 0.5	-35.6 ± 0.5